Calculated reactions (electronic energies, gas phase; relative to separate molecules; machine-learned potential, ±0.5 kcal/mol)

# C=NC(F)CO.C=NOC(=C)C
  C=NOC(=C)CCNC(F)CO   Ea = 30 kcal/mol  (addition)

* * *

# O=C(CO)OCCl
  C=O.O=C(Cl)CO   Ea = 46 kcal/mol  (loss of formaldehyde)
  Cl.O=C1COCO1   Ea = 55 kcal/mol  (loss of hydrogen chloride)
  C=O.OCCl.[C-]#[O+]   Ea = 60 kcal/mol
  O=CC(O)OCCl   Ea = 60 kcal/mol
  OC1(OCCl)CO1   Ea = 61 kcal/mol
  O/C=C(/O)OCCl   Ea = 78 kcal/mol  ([1,3] hydrogen shift)
  O=CCl.O[C]CO   Ea = 99 kcal/mol
  O=CC(=O)OCCl.[H][H]   Ea = 103 kcal/mol  (loss of hydrogen)